Calculated reactions, lowest barriers found (gas phase, no zero-point energy; products apart)

C=NC1C(C)=C1Cl

| product | barrier (kcal/mol) | reaction energy (kcal/mol) |
|---|---|---|
| CC1=C(Cl)C=NC1 | 29.4 ± 0.5 | -55.5 ± 0.5 |
| C=NC=C=C(C)Cl | 43.7 ± 2.1 | -14.9 ± 0.5 |
| C=C=C(Cl)/C=N/C | 46.6 ± 0.5 | -14.4 ± 0.5 |
| C#N.CC1=CC1Cl | 47.4 ± 0.5 | 0.0 ± 0.5 |
| C#N.CC1C=C1Cl | 49.0 ± 0.5 | 9.6 ± 0.5 |